Computed reactions and their energies (gas phase, electronic energies; reactants and products apart; closed-shell steps only; ±0.6 kcal/mol)

C=CC(C)NCC

| product | reaction energy (kcal/mol) | kind |
|---|---|---|
| C=CC=C.CCN | 17.0 | loss of butadiene |
| C=C.C=CC(C)N | 20.6 | loss of ethylene |
| CCN1[C@H](C)[C@H]1C | 7.7 |  |
| CC1CCCCN1 | -21.6 |  |
| C[C@H]1CCN[C@H]1C | -16.2 |  |
| C[C@@H]1[C@@H](C)N[C@H]1C | -2.8 |  |

* * *

CC1(C#N)NS1.CC1=NCOB1

| product | reaction energy (kcal/mol) | kind |
|---|---|---|
| CC1=NCOB1/N=C/C1(C)NS1 | -34.3 | addition |
| CC1=NCOB1N[C]C1(C)NS1 | -3.9 | addition |

* * *

C=C(C)[C@H](F)S[C@H](C)N

| product | reaction energy (kcal/mol) | kind |
|---|---|---|
| CC(C)=CF.CC(N)=S | 1.9 |  |
| C=C(C)C(F)S.CC=N | 18.9 |  |
| C/C(=C\F)C[NH2+]C(C)[S-] | 26.0 | [3,3] sigmatropic shift |
| C=C(C)[C@H](F)[NH2+][C@@H](C)[S-] | 25.9 | [1,3] shift of a group |
| CC/C(C)=C/F.NC=S | 6.9 |  |